Calculated reactions and barriers (electronic energies, gas phase; products apart; from a machine-learned potential, ±1.3 kJ/mol)

C[CH2:1]C1=C(C(O)=[O:2])C1 → C/[CH:1]=C1\CC1=C(O)[OH:2] ([1,5] hydrogen shift): broken C1–H3; formed O2–H3; activation energy 197 kJ/mol; ΔE = 82 kJ/mol

C[CH2:1][C:2]1=C(C(=O)O)[CH2:3]1 → C/[CH:1]=[CH:2]\C(C(=O)O)=[CH2:3] (rearrangement): broken C1–H4, C2–C3; formed C2–H4; activation energy 253 kJ/mol; ΔE = -126 kJ/mol

CCC1=[C:1]([C:2](=O)[OH:3])C1 → CCC1=[CH:1]C1.O=[C:2]=[O:3] (loss of carbon dioxide): broken C1–C2, O3–H4; formed C1–H4; activation energy 267 kJ/mol; ΔE = -13 kJ/mol

CCC1=C(C(O)=[O:1])[CH2:2]1 → CCC1=[CH:2]C1=C(O)[OH:1] ([1,5] hydrogen shift): broken C2–H3; formed O1–H3; activation energy 299 kJ/mol; ΔE = 156 kJ/mol

C[CH2:1][C:2]1=C(C(=O)O)[CH2:3]1 → C[CH:1]=[C:2]=C(C(=O)O)[CH3:3] (rearrangement): broken C1–H4, C2–C3; formed C3–H4; activation energy 318 kJ/mol; ΔE = -90 kJ/mol